Calculated relative energies of isomers, kcal/mol (gas phase, no zero-point energy; best shapes found; from a machine-learned potential, ±0.8 kcal/mol)

O=C(O)C(=O)/C=C/C(O)CCl  0.0
O=C1O[C@H](C[C@H](O)CCl)C1=O  9.3
O=C(O)/C(O)=C/[C@H]1[C@H](O)[C@H]1Cl  11.1
O=C(O)/C(O)=C/[C@H]1O[C@@H]1CCl  12.2
O=C(O)C(=O)C[C@H]1O[C@@H]1CCl  13.1
O=C1C(/C=C(\O)CCl)C1(O)O  49.1

---

C=COC(=O)C(=C=O)C(=O)Cl  0.0
O=C/C(C(=O)Cl)=C1/OCC1=O  24.9
O=C=C=C(Cl)OC1COC1=O  39.4
O=C=C(C(=O)Cl)[C@]12OC[C@H]1O2  46.1